Addition: 10 computed examples (gas phase, no zero-point energy; relative to separate molecules; closed-shell steps only; machine-learned potential, ±0.8 kcal/mol)

barrier, reaction energy in kcal/mol
C=C=NCCC.S=C1CCC1S>>CCC/N=C(/C)SC1CCC1=S  18.1  -34.6
C=C(C#N)CO.C[Si](C)(C)C=O>>C[Si](C)(C)C(O)C/C(C#N)=C/O  24.4  -26.2
N=C=C=CO.NCC(F)C=O>>N=C=CC(O)O/C=C(\F)CN  35.7  -17.7
C/C=C1/CC1=N.C=N/C(Cl)=C\F>>C=C[C@@]1([C@](Cl)(CF)N=C)CC1=N  36.4  -36.7
C=C1CC1.CC(=N)OC=O>>CC(=N)OC(O)CC1=CC1  46.3  3.7
C#C/N=C/S.CSC=O>>CSC(=O)C=C=NCS  49.4  -38.5
C#CNC(=C)N.NCN1OC1Cl>>C=C(N)N[C]CNCN1OC1Cl  52.8  -5.3
FC1=CCO[C]1.NC/C(Cl)=C\O>>N[C@@H](/C(Cl)=C\O)[C@@H]1OCC=C1F  53.5  -53.3
C#CC1=CCN1.CC(O)CNBr>>C#C[C@@H]1NC[C@H]1O[C@H](C)CNBr  61.2  -15.8
N/C(=C\P)CF.NCCCNP>>NCCCN(P)[C@@H](P)[C@H](N)CF  83.8  -7.8